Loss of hydrogen chloride, calculated reaction energy (electronic energies, gas phase; products apart; closed-shell steps only; ±3 kJ/mol)

(reaction energy; kJ/mol)
CC(=S)[C@](Cl)(NO)[C@@]1(Cl)NO1 → CC(=S)/C(=N/O)C1(Cl)NO1.Cl: 1
C=CS/C(S)=C(\C)C(Cl)OC → C=CSC(=S)/C(C)=C\OC.Cl: 26
CC1(Cl)C=CCC=C1 → C=C1C=CCC=C1.Cl: 53
C=C(Cl)/C=C/C → C=C=CC=C.Cl: 134
C/N=C/C[C@H](F)[C@@H](C)Cl → C=CC(F)C/C=N/C.Cl: 89
N[C@]1(F)[C@@H](Cl)CO[C@H]1S → Cl.N[C@]1(F)C=CO[C@H]1S: 60
OC1(Cl)CC=C(Cl)CO1 → Cl.OC1=CC=C(Cl)CO1: 83
CC[C@]1(C)ON[C@]1(S)Cl → CCC1(C)ONC1=S.Cl: 9
N[C@]1(Cl)C[C@@H]2O[C@@H]21 → Cl.N=C1C[C@@H]2O[C@H]12: 72
CN[C@H](Br)[C@](C)(Cl)NC → C/N=C(/C)C(Br)NC.Cl: 74